[R]C=C=C with silane (addition): calculated barriers against R (gas phase, no zero-point energy; relative to separate molecules; lowest routes found)

R = trifluoromethyl: C=C=CC(F)(F)F.[SiH4] → FC(F)(F)/C=C\C[SiH3]

R,barrier / kcal/mol,reaction energy / kcal/mol
formyl,40.3 ± 2.0,-41.4 ± 0.4
dihydroxyboryl,44.2 ± 2.1,-38.4 ± 0.5
fluoromethyl,45.5 ± 0.4,-41.8 ± 0.4
trifluoromethyl,45.8 ± 0.6,-42.7 ± 0.6
allyl,46.7 ± 0.5,-42.1 ± 0.5
aminomethyl,47.0 ± 0.4,-41.1 ± 0.4
dimethylphosphino,47.3 ± 0.5,-41.0 ± 0.5